Lowest calculated barriers found (gas phase, no zero-point energy; reactants and products apart)

reactant: CC(=O)C(C)OP
product: C[C@@H]1OP[C@]1(C)O
reaction energy: +6 ± 1 kcal/mol
barrier: 54 ± 2 kcal/mol

reactant: CC(=O)C(C)OP
product: C[C@@H]1OPO[C@@H]1C
reaction energy: -22 ± 1 kcal/mol
barrier: 59 ± 1 kcal/mol

reactant: CC(=O)C(C)OP
product: C/C(O)=C(/C)OP
reaction energy: +11 ± 1 kcal/mol
barrier: 71 ± 1 kcal/mol

reactant: CC(=O)C(C)OP
product: C.CC1OPC1=O
reaction energy: +16 ± 1 kcal/mol
barrier: 82 ± 1 kcal/mol


reactant: C=NC/C=C\C.Cc1ncnoc1=O
product: C=N/C=C\[C@@H](C)[C@]1(O)ON=CN=C1C
reaction energy: -10 ± 1 kcal/mol
barrier: 37 ± 1 kcal/mol